Isomers by computed energy, kcal/mol (electronic energies, gas phase; best shapes found; ±0.6 kcal/mol)

| isomer | energy |
|---|---|
| C#CB1COCN1 | 0.0 |
| C#C[BH-]1COC=[NH+]1 | 12.0 |
| C#CB(CO)N=C | 18.8 |
| C#CB=NCOC | 24.6 |
| C#C[BH-](C=O)[NH+]=C | 27.4 |

| isomer | energy |
|---|---|
| C#C[C@@H]1CO[C@H](C)[C@]1(C)Cl | 0.0 |
| C#C[C@@]1(Cl)CO[C@H](C)[C@@H]1C | 4.0 |
| C#C[C@@](Cl)(CO)[C@@H](C)C=C | 14.9 |

| isomer | energy |
|---|---|
| C/N=C1/CC(SCN)C1=S | 0.0 |
| C=NC1=C(S)C(SCN)C1 | 2.6 |
| C=[NH+]C1=C([S-])C(SCN)C1 | 9.1 |

| isomer | energy |
|---|---|
| CN1CC12C=NOC2=O | 0.0 |
| CN1CC12C=[N+]([O-])C2=O | 39.2 |
| CN1C=C1C(=O)/C=N/O | 65.0 |
| C=NCC1=C(O)C1N=O | 65.9 |
| CN1C/C1=C(\[O-])C=[N+]=O | 68.8 |
| CN1C[C@@]12C(=O)[C@H]2N=O | 73.3 |

| isomer | energy |
|---|---|
| CC1=C(N)NCCC1=O | 0.0 |
| C=CC(=O)C(C)C(=N)N | 17.3 |
| CC1=C([O-])CC[NH2+]C1=N | 31.9 |
| C=N/C(N)=C(/C)C(=C)O | 35.5 |
| CC1C([O-])=CC[NH+]=C1N | 37.4 |
| CC1=C([O-])CCN=C1[NH3+] | 40.9 |
| CC1=C(N)N2CCC12O | 51.1 |
| CC1=C(N)[NH2+]CC=C1[O-] | 58.4 |

| isomer | energy |
|---|---|
| CC(N)C#CC=N | 0.0 |
| CC1N/C1=C/C=N | 2.5 |
| CC(N)=C=C=CN | 3.8 |
| CC(=[NH2+])C=C=C[NH-] | 22.6 |